[R]CC(=O)NCC1CO1: computed barriers against R (gas phase, electronic energies; products apart; closed-shell steps only; lowest routes found; ±0.8 kcal/mol)

R = methoxymethyl: COCCC(=O)NCC1CO1 → CCOC.O=C=NCC1CO1

R,barrier relative to R = H / kcal/mol,reaction energy / kcal/mol
2-oxopropyl,+1,+20
cyanomethyl,+2,+19
H,0,+17
chloro,+3,+19
4-aminophenyl,+1,+21
methoxymethyl,+4,+20
(R = H: 87 kcal/mol)